Isomers by computed energy, kcal/mol (electronic energies, gas phase; best shapes found; machine-learned potential, ±0.6 kcal/mol)

isomer,energy
FCC1=[N+]([S-])CC1,0
FC[C@@]12C[C@@H]1N2S,36
FCC1C[C]N1S,40

isomer,energy
CC(=O)CCC(N)=O,0
CC(=O)OC1(N)CC1,27
C=C(O)OC1(N)CC1,52

isomer,energy
O=C(/C=C(/O)B(O)O)C(F)(F)F,0
O=C1CC(O)(C(F)(F)F)OB1O,4
O=C(CC(=O)C(F)(F)F)B(O)O,7
O=C(/C=C(/O)C(F)(F)F)B(O)O,14
O=C(CC1(O)OB1O)C(F)(F)F,40

isomer,energy
CC(=S)NC(C)(N)O,0
CC(N)(S)CC(=N)O,4
C[C@@]1(S)C[C@](N)(O)N1,17
C[C@@]1([S-])C[C@](N)(O)[NH2+]1,28

isomer,energy
CN1CCCC1Br,0
C=C(C)N(C)CBr,14
C/C=C/N(C)CBr,16
C=CCN(C)CBr,20
CN(CBr)C1CC1,25
C[NH+](CBr)C1[CH-]C1,102

isomer,energy
COC(=O)/C=C(\O)c1ccco1,0
COC(=O)CC(=O)c1ccco1,3
COC(=O)/C=C(/O)c1ccco1,13
COC(=O)CC(=O)C=C=CC=O,32
C=C=CC(=O)C(=O)CC(=O)OC,35

isomer,energy
O=C=C1C(=O)COCC1=S,0
O=C=C1C(=O)COC=C1S,5
C=C(S)C(=C=O)C(=O)C=O,11
O=C=C1C(=S)COC=C1O,14
O=C[C@@]12C(=O)CO[C@@H]1C2=S,36
O=C=C=C(O)COC=C=S,56

isomer,energy
COC(=O)C(=O)CC(=O)CC=O,0
COC(=O)C(=O)CC(=O)C1CO1,21
COC(=O)C(=O)C/C(O)=C1/CO1,43

isomer,energy
O=C(/C=C(\O)CF)CCl,0
O=C(CF)CC(=O)CCl,4
O=C(/C=C(/O)CF)CCl,6
O=C(/C=C(/O)CCl)CF,7
O=C(CF)C/C(O)=C\Cl,13
O=C(CCl)C/C(O)=C\F,14
OC1(CF)C/C(=C\Cl)O1,25
OC1(CCl)C/C(=C/F)O1,28

isomer,energy
C/C(O)=C/C(=O)c1ccccc1,0
CC(=O)CC(=O)c1ccccc1,4
C[C@@]12CC(=O)C3=C[C@@H](C=C[C@@H]31)O2,58